Lowest calculated barriers found (gas phase, no zero-point energy; products apart; closed-shell steps only; from a machine-learned potential)

**C=NO[C@H]1OC[C@@H]1N**
→ C=N.NC1COC1=O: ΔE = -147 ± 2 kJ/mol; Ea = 221 ± 9 kJ/mol
→ CN=O.NC1=COC1: ΔE = 171 ± 2 kJ/mol; Ea = 280 ± 2 kJ/mol
→ C=NOC(C=N)OC: ΔE = -10 ± 2 kJ/mol; Ea = 397 ± 2 kJ/mol

**COC/C(N)=C(/N)CO**
→ C=C(N)C(N)CO.C=O: ΔE = 50 ± 3 kJ/mol; Ea = 211 ± 3 kJ/mol  (loss of formaldehyde)
→ C=C([NH-])C(=[NH2+])CO.CO: ΔE = 170 ± 3 kJ/mol; Ea = 275 ± 3 kJ/mol  (loss of methanol)
→ COCC(=N)C(=N)CO.[H][H]: ΔE = 107 ± 3 kJ/mol; Ea = 318 ± 3 kJ/mol  (loss of hydrogen)
→ CN/C(CO)=C(\N)CO: ΔE = -3 ± 3 kJ/mol; Ea = 347 ± 3 kJ/mol

**C[C@H]1O[Si@@]1(N)O**
→ C=C[Si](N)(O)O: ΔE = -128 ± 2 kJ/mol; Ea = 175 ± 2 kJ/mol
→ CC(O)[Si](N)=O: ΔE = 93 ± 2 kJ/mol; Ea = 183 ± 2 kJ/mol
→ CCO[Si](N)=O: ΔE = -39 ± 2 kJ/mol; Ea = 198 ± 2 kJ/mol
→ CC(O)[Si](=N)O: ΔE = 154 ± 2 kJ/mol; Ea = 245 ± 2 kJ/mol
→ CCO[Si](=N)O: ΔE = 36 ± 2 kJ/mol; Ea = 270 ± 2 kJ/mol